Computed reactions, easiest found (gas phase, no zero-point energy; relative to separate molecules; ±0.04 eV)

**B.COC(=O)/C=C/c1ccco1**

| product | reaction energy (eV) | barrier (eV) | kind |
|---|---|---|---|
| B[C@H]1C=CO[C@@H]1/C=C/C(=O)OC | -0.32 | 0.31 | addition |
| BC1C=CO/C1=C/CC(=O)OC | -0.56 | 0.87 | addition |